Computed reactions and their energies (electronic energies, gas phase; products apart; closed-shell steps only)

CC(=O)C/C(=C/[S:2][CH3:1])[OH:3]>>CC(=O)CC(C=[S:2])=[O:3].[CH4:1]
broken C1-S2, O3-H4; formed C1-H4
ΔE = 15.1 ± 0.6 kcal/mol

CS/[CH:1]=[C:2](\O)[CH2:3]C(C)=[O:4]>>CS[C@H:1]1[C@@H:2](O)[CH:3]=C(C)[O:4]1
broken C3-H5; formed C1-O4, C2-H5
ΔE = 6.8 ± 0.6 kcal/mol

CS/[CH:1]=C(\O)[CH2:2][C:3](C)=[O:4]>>CS[C@@H:1]1C(O)=[CH:2][C@@H:3](C)[O:4]1
broken C2-H5; formed C1-O4, C3-H5
ΔE = 8.7 ± 0.6 kcal/mol

CS/[CH:1]=C(\O)[CH2:2][C:3](=O)[CH3:4]>>CS[CH2:1]C(O)=[CH2:2].O=[C:3]=[CH2:4]
broken C2-C3, C4-H5; formed C1-H5
ΔE = 30.5 ± 0.6 kcal/mol

CS/C=C(/C[C:2](C)=O)[OH:1]>>C/[S+]=C\C(C[CH:2](C)[O-])=[O:1]
broken O1-H3; formed C2-H3
ΔE = 67.1 ± 2.1 kcal/mol

CS/[CH:1]=[C:2](\O)[CH2:3]C(C)=[O:4]>>CC(=[CH2:3])[OH:4].CS[C:1]#[C:2]O
broken C1-H5, C2-C3; formed O4-H5
ΔE = 64.8 ± 0.6 kcal/mol

CSC(=S)/C(=[N:1]\C)[OH:2]>>CSC(=S)C([NH:1]C)=[O:2]
broken O2-H3; formed N1-H3
ΔE = -18.9 ± 0.6 kcal/mol

CSC(/C(O)=N\[CH3:1])=[S:2]>>CS/C(=C(\O)N=[CH2:1])[SH:2]
broken C1-H3; formed S2-H3
ΔE = 11.1 ± 0.6 kcal/mol

C/N=C(/[OH:1])[C:2](SC)=[S:3]>>C/N=C1/[O:1][C:2]1(SC)[SH:3]
broken O1-H4; formed O1-C2, S3-H4
ΔE = 34.6 ± 0.6 kcal/mol

C[S:3][C:2](=S)/C(O)=N\[CH3:1]>>C[SH:3].OC(N=[CH2:1])=[C:2]=S
broken C1-H4, C2-S3; formed S3-H4
ΔE = 48.9 ± 0.6 kcal/mol